Isomers, calculated energies in kcal/mol (gas phase, no zero-point energy; best shapes found; ±0.6 kcal/mol)

O=CC#CP1CN1  0.0
C#CC(=O)P1CN1  1.5
C1=C2[C-](P3CN3)[O+]12  121.8

---

C[C@@H]1C[C@H](O)B(O)O1  0.0
CC(/C=C\O)B(O)O  4.0
C/C=C/C(O)B(O)O  5.1
CC[C@@H]1O[C@H]1B(O)O  11.9